Computed reactions, easiest found (electronic energies, gas phase; reactants and products apart; closed-shell steps only)

{"reactant": "C=C(CF)[C-]1C2O[S+]12.C=NC(=S)N=S", "reactions_kj_mol": [{"product": "FCC1([C-]2C3O[S+]23)CCN=C(N=S)S1", "barrier": 43, "reaction_energy": -172, "error": 9, "type": "[4+2] cycloaddition"}]}

{"reactant": "C[SiH]1NCCC1(C)C", "reactions_kj_mol": [{"product": "[CH2-][SiH]1[NH2+]CCC1(C)C", "barrier": 262, "reaction_energy": 208, "error": 2, "type": "[1,3] hydrogen shift"}, {"product": "C[SiH2]C(C)(C)CC=N", "barrier": 326, "reaction_energy": 137, "error": 2}, {"product": "C=CC(C)(C)[SiH](C)N", "barrier": 330, "reaction_energy": 29, "error": 2}, {"product": "C=[SiH]NCCC(C)C", "barrier": 374, "reaction_energy": 174, "error": 2}, {"product": "C.CC1(C)CCN=[SiH]1", "barrier": 378, "reaction_energy": 236, "error": 2, "type": "loss of methane"}, {"product": "C/[SiH]=N/CCC(C)C", "barrier": 394, "reaction_energy": 173, "error": 2}, {"product": "C/[SiH]=N\\CCC(C)C", "barrier": 398, "reaction_energy": 172, "error": 2}, {"product": "C=N[SiH](C)C(C)(C)C", "barrier": 458, "reaction_energy": 69, "error": 2}]}

{"reactant": "O=CC#C[C@@]12C[C@@H]1C2", "reactions_kj_mol": [{"product": "O=CC=C=C1C=CC1", "barrier": 345, "reaction_energy": -78, "error": 1}]}

{"reactant": "CC(=O)OC(C)=C(O)O", "reactions_kj_mol": [{"product": "CC(=O)OC(C)=C=O.O", "barrier": 193, "reaction_energy": 97, "error": 2, "type": "loss of water"}, {"product": "C=C=C(O)O.CC(=O)O", "barrier": 272, "reaction_energy": 147, "error": 2, "type": "loss of acetic acid"}]}

{"reactant": "CC=C=COC=O", "reactions_kj_mol": [{"product": "C#CC(C)OC=O", "barrier": 182, "reaction_energy": -4, "error": 1, "type": "[3,3] sigmatropic shift"}, {"product": "CC=C(C=O)C=O", "barrier": 203, "reaction_energy": -75, "error": 1, "type": "[1,3] shift of a group"}, {"product": "C#CCC.O=C=O", "barrier": 226, "reaction_energy": -91, "error": 1, "type": "loss of carbon dioxide"}, {"product": "CC=C=CO.[C-]#[O+]", "barrier": 283, "reaction_energy": 34, "error": 1, "type": "loss of carbon monoxide"}, {"product": "C=O.CC#CC=O", "barrier": 319, "reaction_energy": 119, "error": 1, "type": "loss of formaldehyde"}]}

{"reactant": "CPNC#CC(=O)OC(C)C", "reactions_kj_mol": [{"product": "C=P.CC(C)OC(=O)C=C=N", "barrier": 171, "reaction_energy": 74, "error": 3}, {"product": "C=CC.CPNC#CC(=O)O", "barrier": 217, "reaction_energy": 80, "error": 3, "type": "loss of propene"}, {"product": "CPN=C=C=C(O)OC(C)C", "barrier": 217, "reaction_energy": 64, "error": 3, "type": "[1,5] hydrogen shift"}, {"product": "CC(C)O.CPN=C=C=C=O", "barrier": 259, "reaction_energy": 64, "error": 3}, {"product": "CPOC(=C=C=N)OC(C)C", "barrier": 273, "reaction_energy": 76, "error": 3, "type": "[1,5] shift of a group"}]}

{"reactant": "C[SiH2]C1=CN1.N#CC(N)Cl", "reactions_kj_mol": [{"product": "C[SiH2]C1=N[C@H]1C(=N)[C@H](N)Cl", "barrier": 57, "reaction_energy": -208, "error": 3, "type": "addition"}, {"product": "C[SiH2][C@]1(/N=C/[C@@H](N)Cl)C=N1", "barrier": 102, "reaction_energy": -140, "error": 3, "type": "addition"}, {"product": "C[SiH2]C1=N[C@H]1/N=C/[C@H](N)Cl", "barrier": 104, "reaction_energy": -174, "error": 3, "type": "addition"}]}

{"reactant": "C=CC(C)(C)O/C(F)=C/[SiH3]", "reactions_kj_mol": [{"product": "CC(C)=CCC([SiH3])C(=O)F", "barrier": 74, "reaction_energy": -127, "error": 3, "type": "[3,3] sigmatropic shift"}, {"product": "C=CC(=C)C.O=C(F)C[SiH3]", "barrier": 130, "reaction_energy": -42, "error": 3}]}

{"reactant": "C#C[C@H]1CCC[C@H]1C(=N)O", "reactions_kj_mol": [{"product": "C#C[C@H]1CCC[C@H]1C(N)=O", "barrier": 143, "reaction_energy": -50, "error": 3, "type": "[1,3] hydrogen shift"}, {"product": "C=C1NC(=O)[C@@H]2CCC[C@H]12", "barrier": 259, "reaction_energy": -192, "error": 3}]}

{"reactant": "C=CC(C)(N=C)OC(C)C", "reactions_kj_mol": [{"product": "C#N.C/C=C(\\C)OC(C)C", "barrier": 171, "reaction_energy": -3, "error": 3, "type": "loss of hydrogen cyanide"}, {"product": "C=N/C(C)=C\\C.CC(C)=O", "barrier": 186, "reaction_energy": -10, "error": 3, "type": "loss of acetone"}, {"product": "CC(C)O[C@]1(C)[C@H]2CCN21", "barrier": 248, "reaction_energy": 71, "error": 9}, {"product": "C=C=C(C)N=C.CC(C)O", "barrier": 288, "reaction_energy": 118, "error": 3}]}

{"reactant": "C#C[C@]1(C)CCN[C@@H]1N", "reactions_kj_mol": [{"product": "C=C=C(C)CCNC=N", "barrier": 148, "reaction_energy": 3, "error": 3}, {"product": "C=C=C(C)CC/N=C/N", "barrier": 205, "reaction_energy": 5, "error": 3}, {"product": "C#CC(C)(C=N)CCN", "barrier": 238, "reaction_energy": 53, "error": 3}, {"product": "C=C1N2CC[C@]1(C)[C@H]2N", "barrier": 348, "reaction_energy": 29, "error": 3}]}

{"reactant": "C#CC1=CNC1=O", "reactions_kj_mol": [{"product": "C#CC(=C=O)C=N", "barrier": 46, "reaction_energy": -27, "error": 2, "type": "ring opening"}, {"product": "C#CC12CN1C2=O", "barrier": 341, "reaction_energy": 101, "error": 9}, {"product": "C=C=C1C=NC1=O", "barrier": 373, "reaction_energy": -12, "error": 2, "type": "[1,5] hydrogen shift"}]}